Easiest reactions found, calculated (gas phase, no zero-point energy; reactants and products apart; closed-shell steps only)

product, barrier, reaction energy (kcal/mol)

From NO.O/C=C/S
N[C@H](O)[C@H](O)S	45.8 ± 2.0	-60.4 ± 0.4
OCC(S)NO	53.5 ± 2.0	-20.8 ± 0.4
NOC(S)CO	59.0 ± 0.5	-13.9 ± 0.4


From C=CO.NO
CC(O)ON	44.9 ± 0.4	-25.1 ± 0.4
CC(O)NO	48.7 ± 0.3	-26.9 ± 0.4
OCCNO	60.0 ± 0.4	-17.1 ± 0.3


From C=C(C)/C=C/O.NO
C=C(C)CC=O.[NH3+][O-]	21.6 ± 0.6	20.7 ± 0.6


From NO.O/C=C\CO
N[C@H](O)[C@@H](O)CO	46.7 ± 2.1	-60.1 ± 0.5
NOC(O)CCO	47.2 ± 0.5	-23.0 ± 0.5
OCC(CO)NO	60.8 ± 0.5	-17.6 ± 0.5
NO/C=C\CO.O	61.6 ± 0.5	0.2 ± 0.5


From NC/C=C/O.NO
NC/C=C/O.[NH3+][O-]	15.8 ± 0.5	24.5 ± 0.5


From CC(C)/C=C/O.NO
CC(C)CC(O)ON	49.7 ± 0.6	-24.1 ± 0.6
CC(C)C(CO)NO	80.2 ± 0.8	-17.0 ± 0.6